[3,3] sigmatropic shift, calculated (electronic energies, gas phase; closed-shell steps only)

barrier, reaction energy in kcal/mol
- C=C=C(CC)C(C)=C=O → CC#COCC#CCC: 63.3 ± 0.4, 43.1 ± 0.4
- N=CC(N=C=S)C(=O)F → N#CSN/C=C/C(=O)F: 37.2 ± 0.6, 6.5 ± 0.6
- CC(=O)NN1C=CC=CC1 → CC(=N)OC1C=CCN=C1: 41.8 ± 0.7, -7.3 ± 0.7
- C=C=C(C)N(C)SC#N → C=C(N=C=S)/C(C)=N\C: 21.8 ± 0.7, -30.9 ± 0.6
- CC1=CC1(C)OC#N → CC1=CC1(C)N=C=O: 10.8 ± 0.6, -20.5 ± 0.6
- C=NOC(=C=O)C(C)NC → CNC(C)C#COCN=O: 66.4 ± 0.7, 39.5 ± 0.7
- N=C1N=CC=C=C(F)S1 → N=C=NC1C=C1C(F)=S: 24.9 ± 0.6, 6.7 ± 0.6
- CSC(OC=N)C(C)=S → CS/C=C(\C)SNC=O: 32.6 ± 0.6, -8.0 ± 0.6
- C=CCC=C=C=O → C#CC(=O)CC=C: 29.1 ± 0.4, -1.0 ± 0.3
- CC(OC=N)C(=O)S → C/C=C(\S)ONC=O: 74.1 ± 0.6, 47.3 ± 0.6